Loss of ethylene, calculated (electronic energies, gas phase; products apart; closed-shell steps only; ±0.6 kcal/mol)

barrier, reaction energy in kcal/mol
- C=NC(O)(CC)NN → C/N=C(\O)NN.C=C: 57.7, +16.2
- CCN(C)C(C)(C)S → C=C.CNC(C)(C)S: 71.0, +20.0
- C=NC(CC)C(=C)SC → C=C.C=C(/C=N/C)SC: 53.3, +21.9
- CC[C@H](C)[C@@H](F)[C@H](C)CCN → C=C.CC[C@@H](F)[C@H](C)CCN: 114.0, +25.6
- C=CC(=O)/N=N\CC → C/C=N\N=C=O.C=C: 60.8, +3.4
- C/C=C(C)\C(=N/N)NCC → C/C=C(/C)C(=N)NN.C=C: 58.5, +22.2
- C=CC1CCCS/C1=C(\C)N → C=C.C=C(N)C1=CCCCS1: 94.4, +23.9
- CCN(N)C(C)C(Cl)=C=O → C=C.CC(NN)C(Cl)=C=O: 70.2, +22.4
- CCC/C=C(/N)CCC → C=C.C=C(N)CCCC: 59.8, +25.6
- CCOC(C)C#CBr → C=C.CC(O)C#CBr: 73.5, +19.2
- CC1N=C1C#CF → C=C.N#CC#CF: 70.4, -9.8
- CCOC(F)=C=CC(C)C → C=C.CC(C)/C=C/C(=O)F: 37.2, -23.2